Calculated start, saddle point and product (gas phase, electronic energies; ±0.6 kcal/mol)

NC(=O)[C@@H]1C=CCC[C@@H]1C(F)F → N=C(O)[C@@H]1C=CCC[C@@H]1C(F)F ([1,3] hydrogen shift)

Start (Å)
C 1.8 1.3 -0.6
C 0.7 1.2 -1.3
C -0.5 0.4 -0.7
C -0.4 0.3 0.8
C 1.0 -0.2 1.2
C 2.1 0.8 0.8
C -0.6 -1.0 -1.4
N -1.8 -1.3 -1.9
O 0.4 -1.7 -1.6
C -1.5 -0.5 1.4
F -2.7 -0.1 0.9
F -1.4 -1.8 1.1
H 2.6 1.9 -1.0
H 0.6 1.6 -2.3
H -1.4 1.0 -1.0
H -0.5 1.3 1.2
H 1.0 -0.4 2.3
H 1.2 -1.2 0.7
H 3.0 0.3 0.9
H 2.1 1.6 1.5
H -2.6 -0.8 -1.5
H -2.0 -2.2 -2.2
H -1.5 -0.4 2.5

Saddle point (Å), 46.6 kcal/mol above the start
C 1.8 1.3 -0.6
C 0.6 1.2 -1.3
C -0.6 0.5 -0.7
C -0.4 0.3 0.8
C 1.0 -0.3 1.2
C 2.0 0.7 0.7
C -0.8 -0.9 -1.4
N -1.8 -1.3 -2.0
O 0.2 -1.7 -1.5
C -1.5 -0.5 1.5
F -2.7 0.0 1.1
F -1.5 -1.8 1.2
H 2.6 1.8 -1.1
H 0.5 1.6 -2.2
H -1.5 1.1 -0.9
H -0.5 1.3 1.3
H 1.0 -0.4 2.3
H 1.1 -1.2 0.7
H 3.0 0.2 0.7
H 2.1 1.5 1.5
H -2.7 -0.8 -2.0
H -0.9 -2.2 -2.1
H -1.5 -0.4 2.6

Product (Å), 12.9 kcal/mol from the start
C 1.7 1.3 -0.6
C 0.6 1.1 -1.3
C -0.6 0.5 -0.7
C -0.4 0.3 0.8
C 0.9 -0.3 1.2
C 2.0 0.7 0.7
C -0.9 -0.8 -1.5
N -2.0 -1.1 -2.1
O 0.1 -1.7 -1.5
C -1.5 -0.5 1.5
F -2.8 -0.1 1.1
F -1.5 -1.8 1.1
H 2.6 1.8 -1.1
H 0.5 1.5 -2.3
H -1.5 1.1 -0.8
H -0.5 1.3 1.3
H 1.0 -0.4 2.3
H 1.1 -1.2 0.7
H 3.0 0.2 0.7
H 2.1 1.5 1.4
H -2.7 -0.4 -1.9
H -0.2 -2.4 -2.0
H -1.5 -0.5 2.6

Changing bonds at start, saddle and product (Å; atoms numbered as listed): N8-H22 1.01, 1.32, 2.24; O9-H22 2.47, 1.32, 0.97


CCC1=NCCN1C → CCC1=N[CH-]C[NH+]1C (hydrogen shift)

Start (Å)
C -0.9 0.5 -2.6
C 0.2 0.0 -1.6
C -0.2 0.2 -0.2
N -1.3 0.6 0.2
C -1.2 0.7 1.7
C -0.0 -0.1 2.0
N 0.8 -0.0 0.8
C 1.8 -1.1 0.6
H -1.8 -0.0 -2.4
H -0.6 0.4 -3.6
H -1.1 1.6 -2.4
H 0.4 -1.0 -1.8
H 1.1 0.5 -1.8
H -1.1 1.8 1.9
H -2.2 0.4 2.1
H -0.3 -1.2 2.2
H 0.5 0.3 2.9
H 2.3 -0.9 -0.3
H 2.5 -1.0 1.4
H 1.3 -2.1 0.6

Saddle point (Å), 72.9 kcal/mol above the start
C -1.1 0.3 -2.6
C 0.1 -0.0 -1.6
C -0.3 0.0 -0.2
N -1.4 0.7 0.3
C -1.2 0.8 1.6
C -0.3 -0.3 2.0
N 0.6 -0.0 0.9
C 1.9 -0.7 0.7
H -1.9 -0.4 -2.4
H -0.7 0.2 -3.6
H -1.5 1.3 -2.4
H 0.5 -1.0 -1.8
H 0.9 0.7 -1.8
H 0.4 1.2 1.3
H -2.0 1.1 2.2
H -0.7 -1.3 1.9
H 0.3 -0.2 3.0
H 2.4 -0.4 -0.2
H 2.5 -0.5 1.6
H 1.7 -1.8 0.7

Product (Å), 57.2 kcal/mol from the start
C -1.0 0.5 -2.6
C 0.1 0.3 -1.6
C -0.4 -0.1 -0.2
N -1.4 0.6 0.3
C -1.3 0.8 1.6
C -0.2 -0.1 2.1
N 0.6 -0.1 0.8
C 1.6 -1.2 0.8
H -1.5 -0.5 -2.7
H -0.6 0.8 -3.5
H -1.7 1.2 -2.3
H 0.8 -0.4 -1.9
H 0.7 1.2 -1.5
H 1.1 0.8 0.8
H -2.1 1.2 2.2
H -0.5 -1.2 2.2
H 0.4 0.2 2.9
H 2.1 -1.1 -0.2
H 2.4 -1.1 1.6
H 1.1 -2.1 0.8

Bond lengths, start to saddle to product (Å; atoms in order): C5-H14 1.09, 1.70, 2.55; N7-H14 2.83, 1.27, 1.04


CCC(C)([SiH3])CCN → CCC1(C)CCN[SiH2]1.[H][H] (loss of hydrogen)

Start (Å)
C 0.9 -2.0 1.6
C -0.3 -1.5 0.9
C -0.1 -0.4 -0.2
C 0.8 -0.9 -1.3
Si -1.8 -0.1 -0.9
C 0.6 0.8 0.5
C 0.5 2.1 -0.3
N -0.8 2.6 -0.3
H 1.4 -1.2 2.2
H 1.7 -2.4 0.9
H 0.7 -2.8 2.3
H -0.8 -2.4 0.4
H -1.0 -1.2 1.6
H 0.9 -0.2 -2.1
H 1.8 -1.2 -0.9
H 0.3 -1.8 -1.8
H -2.3 -1.4 -1.3
H -2.8 0.5 0.1
H -1.8 0.7 -2.1
H 0.1 1.0 1.5
H 1.6 0.5 0.7
H 0.9 1.9 -1.3
H 1.2 2.8 0.2
H -1.1 2.9 0.6
H -1.0 3.3 -1.0

Saddle point (Å), 46.6 kcal/mol above the start
C 0.9 -2.0 1.6
C -0.3 -1.5 0.9
C 0.0 -0.4 -0.2
C 0.9 -1.0 -1.3
Si -1.5 0.3 -1.0
C 0.7 0.8 0.5
C 0.4 2.1 -0.3
N -1.1 2.1 -0.6
H 1.4 -1.2 2.1
H 1.7 -2.5 1.0
H 0.6 -2.7 2.4
H -0.8 -2.3 0.4
H -1.0 -1.1 1.6
H 1.1 -0.2 -2.0
H 1.9 -1.3 -0.9
H 0.5 -1.8 -1.8
H -2.9 -0.3 -1.0
H -2.1 0.8 0.8
H -1.2 0.4 -2.4
H 0.3 0.9 1.5
H 1.8 0.7 0.5
H 0.9 2.1 -1.3
H 0.7 3.0 0.2
H -1.7 1.7 0.4
H -1.4 2.9 -1.1

Product (Å), -2.3 kcal/mol from the start
C 1.0 -2.1 1.3
C -0.2 -1.6 0.6
C 0.1 -0.4 -0.4
C 1.1 -0.8 -1.5
Si -1.5 0.4 -1.1
C 0.6 0.8 0.4
C 0.4 2.1 -0.4
N -0.9 2.0 -1.0
H 1.5 -1.4 1.9
H 1.7 -2.6 0.6
H 0.7 -2.9 2.0
H -0.7 -2.4 -0.0
H -1.0 -1.3 1.3
H 1.2 0.0 -2.2
H 2.0 -1.0 -1.1
H 0.7 -1.6 -2.0
H -2.7 0.1 -0.4
H -2.5 1.2 2.7
H -1.7 -0.1 -2.5
H 0.1 0.9 1.4
H 1.7 0.7 0.7
H 1.2 2.2 -1.2
H 0.5 3.0 0.2
H -2.5 1.4 2.0
H -1.2 2.8 -1.5

Bond lengths, start to saddle to product (Å; atoms in order): Si5-H18 1.48, 1.95, 4.11; N8-H24 1.01, 1.21, 3.48; Si5-N8 2.85, 1.86, 1.71; H18-H24 3.02, 1.14, 0.74